Computed activation energies (gas phase, no zero-point energy; relative to separate molecules; closed-shell steps only)

From CO[C@@H](C)[C@](C)(PC)[C@H](O)P
1. CO[C@@H](C)[C@@](C)(C=P)PC.O; activation energy 213 ± 3 kJ/mol  (loss of water)
2. CO[C@@H](C)[C@@](C)(C=O)PC.P; activation energy 224 ± 3 kJ/mol
3. CO[C@@H](C)[C@H](C)PC.OC=P; activation energy 333 ± 3 kJ/mol
4. CO[C@@H](C)[C@@](C)(C=[PH2]O)PC; activation energy 336 ± 3 kJ/mol  ([1,2] shift of a group)
5. CO[C@@H](C)[C@H](C)PC.O=CP; activation energy 364 ± 3 kJ/mol
6. C.CP[C@@](C)(C(C)=O)[C@H](O)P; activation energy 373 ± 9 kJ/mol  (loss of methane)
From CSC1=C(C)C(C)=C=C1O
1. CSC1=C(C)C(C)=CC1=O; activation energy 60 ± 9 kJ/mol  ([1,3] hydrogen shift)
2. C[SH+]/[C-]=C(\C)C(C)=C=C=O; activation energy 166 ± 9 kJ/mol
3. CSC1=C=C(O)C(C)=C1C; activation energy 232 ± 9 kJ/mol  ([1,5] shift of a group)
4. CSC1=C(O)C(C)=C=C1C; activation energy 284 ± 9 kJ/mol  ([1,5] shift of a group)
From C[O+]1[BH2-]CC(N)=N1
1. BOC.CC1=NN1; activation energy 364 ± 2 kJ/mol
From C[C@@H]1COCC[C@@H]1O
1. C=C[C@H](O)[C@H](C)CO; activation energy 339 ± 1 kJ/mol
2. C=C(C)C(O)CCO; activation energy 347 ± 1 kJ/mol
3. CCCOCCC=O; activation energy 376 ± 1 kJ/mol
4. CCOCC(C)C=O; activation energy 392 ± 1 kJ/mol
From CCCC1(O)CCO1
1. CCCC(=O)CCO; activation energy 163 ± 1 kJ/mol
2. C=C.CCCC(=O)O; activation energy 227 ± 1 kJ/mol  (retro-[2+2] cycloaddition)
3. C=C(O)CCC.C=O; activation energy 229 ± 2 kJ/mol  (retro-[2+2] cycloaddition)
4. CCCC1=CCO1.O; activation energy 293 ± 2 kJ/mol  (loss of water)
From CC(=S)OOS.CPCOC=S
1. CC(=S)OOSC=S.CPCO; activation energy 208 ± 4 kJ/mol
From C=NC[C@@H]1C[C@H]1NC
1. C=NCC/C=C/NC; activation energy 218 ± 2 kJ/mol
2. C=NCC(C)/C=N/C; activation energy 260 ± 2 kJ/mol
3. C=NC.CNC1C=C1; activation energy 295 ± 2 kJ/mol
4. C=NCCC/C=N/C; activation energy 368 ± 2 kJ/mol
From CCOC(C)(O)CS
1. CC(=O)CS.CCO; activation energy 193 ± 2 kJ/mol  (loss of ethanol)
2. C/C(O)=C/S.CCO; activation energy 271 ± 2 kJ/mol  (loss of ethanol)
3. C/C(O)=C\S.CCO; activation energy 285 ± 2 kJ/mol  (loss of ethanol)
4. CCO/C(C)=C/S.O; activation energy 293 ± 2 kJ/mol  (loss of water)
5. CCO/C(C)=C\S.O; activation energy 300 ± 3 kJ/mol  (loss of water)
6. CCOC(C)=O.CS; activation energy 335 ± 2 kJ/mol  (loss of methanethiol)
7. C=S.CCOC(C)O; activation energy 360 ± 9 kJ/mol
From C=CP(CNC)ON
1. C/C=P\ON.C=NC; activation energy 173 ± 2 kJ/mol
2. C/C=[P+](/CNC)O[NH-]; activation energy 218 ± 9 kJ/mol  ([1,5] hydrogen shift)
3. C/C=P/CNC.N=O; activation energy 220 ± 2 kJ/mol
4. CNCP1CCNO1; activation energy 227 ± 2 kJ/mol
5. C=C/P=C/NC.NO; activation energy 280 ± 2 kJ/mol
From BNC(=C)C
1. CC1=[NH+][BH2-]C1; activation energy 136 ± 2 kJ/mol  (ring closure (ring of 4))
2. CC1CBN1; activation energy 268 ± 2 kJ/mol
3. BN=C(C)C; activation energy 313 ± 2 kJ/mol  ([1,3] hydrogen shift)
4. B=NC(=C)C.[H][H]; activation energy 323 ± 2 kJ/mol  (loss of hydrogen)
5. BN=C=C.C; activation energy 477 ± 2 kJ/mol  (loss of methane)
From Brc1ccncn1.C=CCSCO
1. OCSC[C@@H]1C[C@H]2N=C[C@@H]1C(Br)=N2; activation energy 96 ± 4 kJ/mol  ([4+2] cycloaddition)
2. OCSC[C@@H]1C[C@H]2C=N[C@@H]1N=C2Br; activation energy 107 ± 4 kJ/mol  ([4+2] cycloaddition)
3. OCSC/C=C/C1N=CCC(Br)=N1; activation energy 205 ± 4 kJ/mol  (addition)
4. OCS/C=C\CC1CN=CN=C1Br; activation energy 207 ± 4 kJ/mol  (addition)
5. C=CCSCOC1CC(Br)=NC=N1; activation energy 249 ± 4 kJ/mol  (addition)
6. C=CCSCOC1CN=CN=C1Br; activation energy 305 ± 4 kJ/mol  (addition)
From NC1CCC=C1OC=S
1. N[C@@H]1CC[C@H](C=S)C1=O; activation energy 216 ± 3 kJ/mol  ([1,3] shift of a group)
2. N.S=COC1=CCC=C1; activation energy 258 ± 3 kJ/mol  (loss of ammonia)
3. C1=C2OCSNC2CC1; activation energy 283 ± 3 kJ/mol
4. NC1C=CCC1.O=C=S; activation energy 327 ± 3 kJ/mol
5. S=CO[C@@]12CCC[C@@H]1N2; activation energy 337 ± 3 kJ/mol
6. CC/C=C(\C=N)OC=S; activation energy 430 ± 3 kJ/mol
7. N=CCC/C=C/OC=S; activation energy 443 ± 3 kJ/mol